Isomers, calculated energies in kcal/mol (gas phase, no zero-point energy; best shapes found; machine-learned potential)

| isomer | energy |
|---|---|
| CC(CCl)NC(=O)F | 0.0 |
| CC(CCl)/N=C(/O)F | 20.1 ± 0.6 |
| CCC(Cl)/N=C(/O)F | 20.6 ± 0.6 |

| isomer | energy |
|---|---|
| CCC(O)CC(C)=N | 0.0 |
| CCC(CO)C(C)=N | 6.3 ± 0.6 |
| CCC(C)/C(C)=N/O | 28.9 ± 0.6 |
| C/C=C/C(C)(C)NO | 43.5 ± 0.6 |
| CC[C@H]1C[C@]1(C)NO | 51.0 ± 0.6 |
| CC[C@H]1C[C@]1(C)[NH2+][O-] | 70.9 ± 0.6 |

| isomer | energy |
|---|---|
| COC(=O)C1=CC=CCC=C1 | 0.0 |
| COC(=O)C1C=CC=CC=C1 | 3.0 ± 0.4 |
| COC(=O)[C@H]1[C@H]2C=CC=C[C@H]21 | 9.6 ± 0.4 |
| COC(O)=C1C=CC=CC=C1 | 25.2 ± 0.5 |
| CO[C@]12O[C@@H]3C=C[C@H]1[C@H]2C=C3 | 35.2 ± 0.5 |
| CO[C@H]1O[C@H]2C=CC=C1C=C2 | 71.3 ± 0.5 |

| isomer | energy |
|---|---|
| CC(C)[C@H](C(=O)Cl)[C@@](C)(N)[SiH3] | 0.0 |
| CC(C)/C(=C(\O)Cl)C(C)(N)[SiH3] | 20.2 ± 0.8 |
| CC(C)[C@]1([C@@H](O)Cl)[SiH2][C@]1(C)N | 26.9 ± 0.8 |

| isomer | energy |
|---|---|
| CP(C)NC(=S)NCCl | 0.0 |
| CP(C)SC(=N)NCCl | 6.9 ± 0.6 |
| CP(C)N/C(S)=N\CCl | 14.6 ± 0.6 |
| CP(C)/N=C(/S)NCCl | 15.1 ± 0.6 |
| CP(C)/N=C(\[S-])[NH2+]CCl | 30.6 ± 0.7 |
| CP(C)[NH2+]/C([S-])=N/CCl | 32.1 ± 0.7 |

| isomer | energy |
|---|---|
| NC(=S)Nc1ccc(Cl)cc1 | 0.0 |
| N/C(S)=N\c1ccc(Cl)cc1 | 11.2 ± 0.8 |
| S=C1NC2=CC=C(Cl)CC2N1 | 14.9 ± 0.8 |
| NC1=N[C@H]2C=CC(Cl)=C[C@H]2S1 | 24.7 ± 0.8 |
| [NH3+]/C([S-])=N/c1ccc(Cl)cc1 | 26.6 ± 0.8 |
| N=C([S-])[NH2+]c1ccc(Cl)cc1 | 30.8 ± 0.8 |
| N=C([S-])/[NH+]=C1/C=CC(Cl)=CC1 | 48.4 ± 0.8 |

| isomer | energy |
|---|---|
| CN(C)NC(=S)NN | 0.0 |
| CN(C)/N=C(/S)NN | 14.9 ± 0.6 |
| CN(C)[NH2+]/C([S-])=N/N | 25.4 ± 0.6 |
| CN(C)/N=C(\[S-])[NH2+]N | 27.3 ± 0.6 |

| isomer | energy |
|---|---|
| O=C(O)CNC(=S)NC(F)F | 0.0 |
| O=C(O)CN/C(S)=N\C(F)F | 14.4 ± 0.8 |
| OC1(O)CN=C(NC(F)F)S1 | 17.2 ± 0.8 |
| OC1(O)CN/C(=N\C(F)F)S1 | 19.3 ± 0.8 |
| O=C(O)C[NH2+]/C([S-])=N/C(F)F | 24.2 ± 0.8 |
| O=C(O)C/N=C(\[S-])[NH2+]C(F)F | 33.6 ± 0.8 |
| OC1=CNC(S)(NC(F)F)O1 | 42.3 ± 0.8 |

| isomer | energy |
|---|---|
| CC(C#N)N(C)/C=C\C#N | 0.0 |
| CC1C(/N=C\C#N)=CN1C | 32.1 ± 0.7 |
| C[C@H]1C2=N[C@@H](C#N)[C@H]2N1C | 65.5 ± 0.7 |

| isomer | energy |
|---|---|
| FCNC(=S)Nc1ccc(Cl)cc1 | 0.0 |
| FCN/C(S)=N\c1ccc(Cl)cc1 | 11.3 ± 0.9 |
| FC[NH2+]/C([S-])=N/c1ccc(Cl)cc1 | 27.3 ± 0.9 |